Calculated reactions, lowest barriers found (gas phase, electronic energies; reactants and products apart; from a machine-learned potential)

Reactions of BC1=COC1.CNSC(=O)Cl
→ CNSC(Cl)OBC1=COC1: barrier 66 ± 3 kJ/mol, reaction energy -147 ± 3 kJ/mol
→ C=C([BH2-]O/C(Cl)=[S+]\NC)C=O: barrier 86 ± 3 kJ/mol, reaction energy -96 ± 3 kJ/mol
→ C=C([BH2-][S+](NC)C(=O)Cl)C=O: barrier 95 ± 3 kJ/mol, reaction energy -127 ± 3 kJ/mol
→ B/C(=C\N(C)SC(=O)Cl)CO: barrier 202 ± 3 kJ/mol, reaction energy -114 ± 3 kJ/mol

* * *

Reactions of C=C(O/N=C(/C)OC)C(C)=N
→ CO/C(C)=N\OC1=C(C)NC1: barrier 228 ± 3 kJ/mol, reaction energy 99 ± 3 kJ/mol
→ CO/C(C)=N\OC1(C)N=C1C: barrier 285 ± 9 kJ/mol, reaction energy 70 ± 3 kJ/mol
→ C.C=C(C#N)O/N=C(/C)OC: barrier 437 ± 3 kJ/mol, reaction energy 39 ± 3 kJ/mol

* * *

Reactions of COCC(C)=C(N)N
→ C=C(C)C(=N)N.CO: barrier 136 ± 2 kJ/mol, reaction energy 21 ± 2 kJ/mol
→ C=C(C)C(N)N.C=O: barrier 211 ± 2 kJ/mol, reaction energy 68 ± 2 kJ/mol
→ COCC(C)C(=N)N: barrier 224 ± 2 kJ/mol, reaction energy -40 ± 2 kJ/mol
→ COC/C(C)=C(\[NH-])[NH3+]: barrier 228 ± 2 kJ/mol, reaction energy 185 ± 2 kJ/mol